Calculated reactions, lowest barriers found (gas phase, electronic energies; relative to separate molecules; ±1 kcal/mol)

C=Cc1nosc1=O.CC1(O)OCO1
  C=CC1=NOSC1(O)OC1(C)OCO1   reaction energy 7.0 kcal/mol, activation energy 40.6 kcal/mol
  CC1(OCCc2nosc2=O)OCO1   reaction energy -16.4 kcal/mol, activation energy 54.9 kcal/mol